Ring closure (ring of 6), calculated reaction energy (gas phase, electronic energies; closed-shell steps only)

reaction energy in kcal/mol
- C=C=C=CC#CC1=NCC1 → C=C=C1C=C=C=C2CCN12: +27.2 ± 0.7
- C=C=C=CC#CC1=NCC1 → C1=CC#CCC=1C1=NCC1: +43.6 ± 0.7
- C=C=C=C(C=S)NOC → CONC1=CSCC#C1: +15.2 ± 0.7
- C=C/C(C)=C(/C)C1=NC1 → CC1=CCN2CC2=C1C: +1.6 ± 0.6
- C=C(C)/C=C\C#CN → CC1=CC=C=C(N)C1: +1.4 ± 0.6
- CC(=O)CCC(Br)P(C)C → C[C-]1CCC(Br)[P+](C)(C)O1: +72.2 ± 2.1